Computed barriers for different R in [R]CC(=O)SC (loss of methanethiol) (gas phase, no zero-point energy; closed-shell steps only; lowest routes found; from a machine-learned potential)

R = phenoxy: CSC(=O)COc1ccccc1 → CS.O=C=COc1ccccc1

barrier, kcal/mol
CSC(=O)CC(C)(C)C → CC(C)(C)C=C=O.CS: 66.7 ± 0.6
C#CCC(=O)SC → C#CC=C=O.CS: 62.4 ± 0.5
CSC(=O)COC(C)=O → CC(=O)OC=C=O.CS: 67.9 ± 0.6
CSC(=O)CC(F)F → CS.O=C=CC(F)F: 67.6 ± 0.6
CSC(=O)CC(F)(F)F → CS.O=C=CC(F)(F)F: 66.3 ± 0.6
CSC(=O)CC1CC1 → CS.O=C=CC1CC1: 71.0 ± 0.6
CSC(=O)CCO → CS.O=C=CCO: 70.0 ± 0.5
CSC(=O)CC#N → CS.N#CC=C=O: 62.7 ± 0.5
CCC(=O)SC → CC=C=O.CS: 67.2 ± 0.4
CSC(=O)CC(C)C → CC(C)C=C=O.CS: 67.5 ± 0.6
CSC(=O)CNC(C)=O → CC(=O)NC=C=O.CS: 65.7 ± 0.6
COCC(=O)SC → COC=C=O.CS: 65.6 ± 0.5
C=CCCC(=O)SC → C=CCC=C=O.CS: 68.3 ± 0.6
CSC(=O)CCCl → CS.O=C=CCCl: 66.6 ± 0.5
CSC(=O)CCCO → CS.O=C=CCCO: 69.5 ± 0.6
CSC(=O)CC1CO1 → CS.O=C=CC1CO1: 68.0 ± 0.6
CSC(=O)CCl → CS.O=C=CCl: 65.5 ± 0.4
CSC(=O)CS → CS.O=C=CS: 65.1 ± 0.4
CSC(=O)CBr → CS.O=C=CBr: 64.9 ± 0.4
CSCC(=O)SC → CS.CSC=C=O: 65.4 ± 0.5
CSC(C)=O → C=C=O.CS: 68.3 ± 0.4
CSC(=O)CF → CS.O=C=CF: 68.2 ± 0.4
CSC(=O)CCC#N → CS.N#CCC=C=O: 68.3 ± 0.6
CSC(=O)COc1ccccc1 → CS.O=C=COc1ccccc1: 67.1 ± 0.8
CSC(=O)CB(O)O → CS.O=C=CB(O)O: 60.1 ± 0.6
CSC(=O)CCF → CS.O=C=CCF: 66.8 ± 0.5